Computed reactions, easiest found (electronic energies, gas phase; products apart; closed-shell steps only; machine-learned potential)

From FC1(Br)NO1

| product | barrier (kcal/mol) | reaction energy (kcal/mol) | kind |
|---|---|---|---|
| O=C(F)NBr | 32.7 ± 2.0 | -49.5 ± 0.3 |  |
| [O-]/[NH+]=C(\F)Br | 50.8 ± 0.4 | 7.2 ± 0.3 | ring opening |
| O=C(Br)NF | 55.2 ± 2.0 | -12.0 ± 0.3 |  |


From CCC(COC)C(=O)CBr

| product | barrier (kcal/mol) | reaction energy (kcal/mol) | kind |
|---|---|---|---|
| CC/C(COC)=C(\O)CBr | 76.2 ± 0.7 | 9.8 ± 0.7 | [1,3] hydrogen shift |
| C=O.CCC(C)C(=O)CBr | 90.3 ± 2.1 | 9.4 ± 0.7 | loss of formaldehyde |
| CBr.CCC(=C=O)COC | 93.5 ± 0.7 | 27.7 ± 0.7 | loss of bromomethane |


From C=C(C(S)CF)N(P)COC

| product | barrier (kcal/mol) | reaction energy (kcal/mol) | kind |
|---|---|---|---|
| COC/[N+]([PH-])=C(/C)C(S)CF | 35.1 ± 0.8 | 9.7 ± 0.8 | [1,4] hydrogen shift |
| COCN(P)[C@@]1(C)S[C@H]1CF | 49.3 ± 0.8 | -5.2 ± 0.8 |  |
| C=C(S)C(=C)N(P)COC.F | 67.2 ± 0.8 | 8.1 ± 0.8 | loss of hydrogen fluoride |
| C=C(C=S)N(P)COC.CF | 90.3 ± 0.8 | 19.8 ± 0.8 | loss of fluoromethane |
| C=O.CC/C(=N\P)C(S)CF | 95.6 ± 2.1 | 2.1 ± 0.8 | loss of formaldehyde |


From CN[C@@](C)(N)[C@H](C)N

| product | barrier (kcal/mol) | reaction energy (kcal/mol) | kind |
|---|---|---|---|
| CC(=N)C(C)N.CN | 57.6 ± 0.6 | 15.1 ± 0.6 | loss of methylamine |